[1,2] shift of a group: 12 computed examples (gas phase, electronic energies; closed-shell steps only)

barrier in kJ/mol
C=CBC(C)=O → C=C[BH-](C)C#[O+]: 59 ± 2
C=C(C)SN(C)SC → C=C(C)/S(=N/C)SC: 201 ± 9
BC(=O)/C(Cl)=C/C → C/C=C(\Cl)[BH2-]C#[O+]: 88 ± 2
CC1=C(N)P2[C@@H]1C[C@@H]2C → CC1=[C-][NH2+]P2[C@@H]1C[C@@H]2C: 332 ± 9
FC1=CSCP1Cl → C=P1(Cl)SC=C1F: 287 ± 9
C[S+]=C=C(N)[O-] → CC(=S)C(N)=O: 195 ± 9
C[S+]=C=C(N)[O-] → CSC(N)=C=O: 92 ± 2
N#C/C=C(/[O-])CF → N#C/C=[C-]/OCF: 361 ± 2
C1OCSCP1 → C=[PH]1CSCO1: 269 ± 2
BN1OCCC(ON)S1 → NOC1CCO[BH2-]N=[S+]1: 109 ± 3
COCC1(F)C=C([O-])OC1=O → COCC1=CC(=O)OC1([O-])F: 30 ± 3
CC1(C)OCCCS1 → C[C-](C)[S+]1CCCO1: 360 ± 9